Loss of formaldehyde, calculated reaction energy and barrier (electronic energies, gas phase; products apart, ions in contact; closed-shell steps only; machine-learned potential, ±0.5 kcal/mol)

reaction energy, barrier in kcal/mol
C=NC(OC)/C(O)=C(\C)S → C=N/C=C(\O)C(C)S.C=O: 5.9, 45.9
OCCC(C[SiH3])CBr → C=O.CC(C[SiH3])CBr: 17.6, 94.0
OCC/C(O)=C\Br → C/C(O)=C\Br.C=O: 20.3, 97.0
C=C[C@@H](OC)[C@H](C)Br → C/C=C\C(C)Br.C=O: 8.9, 53.2
CCC(C)(CO)OC=O → C=O.CCC(C)OC=O: 20.2, 88.5
COC/[O+]=C(\C)COC → C=O.COC/C(C)=[O+]/C: 5.3, 61.0